Calculated barriers (electronic energies, gas phase; closed-shell steps only; from a machine-learned potential)

reaction, barrier (kJ/mol)
C/C=C1\SC[C@@](C)(F)[C@H]1C -> C/C=C1\SC=C(C)C1C.F | 261 ± 3
C/C=C1\SC[C@@](C)(F)[C@H]1C -> C/C=C1\[SH+]CC(C)(F)[C-]1C | 336 ± 3
C/C=C1\SC[C@@](C)(F)[C@H]1C -> C/C=C/[C@H](C)[C@](C)(F)C=S | 361 ± 9
C/C=C1\SC[C@@](C)(F)[C@H]1C -> CC=C=C(C)C(C)(F)CS | 377 ± 3
C/C=C1\SC[C@@](C)(F)[C@H]1C -> C=CC(=S)C(C)C(C)(C)F | 394 ± 9
CC1(C#N)NS1 -> C/C(C#N)=[NH+]/[S-] | 122 ± 9
CC1(C#N)NS1 -> C[C-](C#N)[S+]=N | 170 ± 2